Calculated reaction energies (gas phase, electronic energies; reactants and products apart)

C1OCC1[C:2]#[CH:1].[SiH3][CH2:3]/N=[CH:4]/Br → [SiH3]/[CH:3]=N/[CH:4](Br)/[CH:1]=[CH:2]/C1COC1 (addition): broken C3-H5; formed C1-C4, C2-H5; ΔE = -160 ± 3 kJ/mol

C1OCC1[C:2]#[CH:1].[SiH3][CH2:3]/N=[CH:4]/Br → [SiH3]/[CH:3]=N/[CH:4](Br)[C:2](C1COC1)=[CH2:1] (addition): broken C3-H5; formed C1-H5, C2-C4; ΔE = -155 ± 3 kJ/mol

Br/C=N/C[SiH3:3].C1OCC1[C:2]#[CH:1] → Br/C=N/C[SiH2:3]/[CH:1]=[CH:2]/C1COC1 (addition): broken Si3-H4; formed C1-Si3, C2-H4; ΔE = -189 ± 3 kJ/mol

CCS[CH:1]1C=C(C)[S:2]1 → CCS/[CH:1]=C/C(C)=[S:2] (ring opening): broken C1-S2; ΔE = -25 ± 2 kJ/mol

CCS[CH:1]1C=C(C)[S:2]1 → CCS/[CH:1]=C\C(C)=[S:2] (ring opening): broken C1-S2; ΔE = -26 ± 2 kJ/mol

CCS[CH:1]1[CH:2]=[C:3](C)[S:4]1 → CCS[CH:1]=[S:4].C[C:3]#[CH:2] (retro-[2+2] cycloaddition): broken C1-C2, C3-S4; ΔE = 141 ± 2 kJ/mol

C=C=C[C:1]1(P)[BH-:2](C)[NH2+:4][O:3]1 → C=C=C[C:1](P)=[O:3].C[BH:2][NH2:4] (retro-[2+2] cycloaddition): broken C1-B2, O3-N4; ΔE = -240 ± 3 kJ/mol

C=C/C(O)=C(/C)[S:1][CH:2](PC)[NH2:3] → C=C/C(O)=C(/C)[SH:1].CP[CH:2]=[NH:3] (fragmentation): broken S1-C2, N3-H4; formed S1-H4; ΔE = 93 ± 3 kJ/mol

C=C/[C:1](O)=C(/C)[S:2][CH:3](PC)[NH2:4] → C=C[CH:1](O)C(C)=[S:2].CP[CH:3]=[NH:4] (fragmentation): broken S2-C3, N4-H5; formed C1-H5; ΔE = 103 ± 3 kJ/mol

CPC(N)S/C(C)=C(\C=[CH2:1])[OH:2] → CPC(N)/[S+]=C(C)\C(=C\[CH3:1])[O-:2] ([1,4] hydrogen shift): broken O2-H3; formed C1-H3; ΔE = 100 ± 3 kJ/mol

C=C/C([OH:1])=[C:2](/C)SC(N)PC → C=CC(=[O:1])[C@@H:2](C)S[C@H](N)PC ([1,3] hydrogen shift): broken O1-H3; formed C2-H3; ΔE = -20 ± 3 kJ/mol

BrC1=N[C@@H:1]2C[C@@H:2]2[CH2:3][O:4]1 → BrC(/N=[CH:1]/C[CH:2]=[CH2:3])=[O:4] (rearrangement): broken C1-C2, C3-O4; ΔE = -43 ± 2 kJ/mol

BrC1=N[C@@H:1]2C[C@@H:2]2[CH2:3][O:4]1 → BrC(/N=[CH:1]\C[CH:2]=[CH2:3])=[O:4] (rearrangement): broken C1-C2, C3-O4; ΔE = -43 ± 2 kJ/mol

Br[C:1]1=N[C@H:2]2[C@@H](CO1)[CH2:3]2 → Br[C@@:1]12N=[CH:2][C@@H](CO1)[CH2:3]2 ([1,3] shift of a group): broken C2-C3; formed C1-C3; ΔE = -27 ± 2 kJ/mol

Br[C:1]1=N[C@@H:2]2[CH2:3][C@@H:4]2CO1 → Br[CH:1]1N=[CH:2][CH:3]=[CH:4]CO1 (rearrangement): broken C2-C4, C3-H5; formed C1-H5; ΔE = -4 ± 2 kJ/mol

BrC1=N[C@H:1]2[C@H]([CH2:2]2)[CH2:3][O:4]1 → BrC(/N=[CH:1]\C1[CH2:2][CH2:3]1)=[O:4] (rearrangement): broken C1-C2, C3-O4; formed C2-C3; ΔE = -32 ± 2 kJ/mol

Br[C:1]1=N[C@@H:2]2C[C@@H:3]2[CH2:4]O1 → Br[CH:1]1N=[CH:2]C[CH:3]=[CH:4]O1 (rearrangement): broken C2-C3, C4-H5; formed C1-H5; ΔE = 0 ± 2 kJ/mol

C1[C:2]2=[C:3]3[CH:4]=N[C:5]123.C=C1OO[C:1]1=C=C=O → C=C1OO[C@:1]1(C#C[O-])[C@@H:4]1[N+]#[C:5]C[C:2]#[C:3]1 (two become one): broken C2-C5, C3-C5; formed C1-C4; ΔE = -73 ± 9 kJ/mol